Isomers, calculated energies in kcal/mol (gas phase, no zero-point energy; best shapes found; ±0.5 kcal/mol)

Cc1ncccn1  0.0
C=C1N=CC=CN1  24.3
C=C1N=CCC=N1  29.7
[C-]#[N+]/C(C)=N\C=C  48.6
CC1=NC=C=CN1  58.5

O=C(O)Cc1ncccn1  0.0
O=C(O)C=C1N=CCC=N1  30.1
O=C(O)CC1=NC=C=CN1  56.3

Clc1ccncn1  0.0
[C-]#[N+]/C=C\C(=N)Cl  45.4
Clc1ccn[c-][nH+]1  51.6
ClC1=C=CNC=N1  56.4
ClC1=C=CN=CN1  57.7
Cl[n+]1[c-]ccnc1  72.7

NC/C(F)=C/CBr  0.0
C=CC(F)(Br)CN  0.1
C[C@H]1NC[C@]1(F)Br  8.5